Easiest reactions found, calculated (gas phase, no zero-point energy; products apart; from a machine-learned potential, ±0.6 kcal/mol)

{
 "reactant": "C[C@@](F)(C(=O)F)[C@H](S)Br",
 "reactions_kcal_mol": [
  {
   "product": "Br.CC(F)(C=S)C(=O)F",
   "reaction_energy": 19.8,
   "barrier": 41.6,
   "type": "loss of hydrogen bromide"
  },
  {
   "product": "C[C@@]1(F)C(=O)S[C@@H]1Br.F",
   "reaction_energy": 11.7,
   "barrier": 46.9,
   "type": "loss of hydrogen fluoride"
  },
  {
   "product": "C[C@]1(F)[C@@H](Br)S[C@@]1(O)F",
   "reaction_energy": 12.3,
   "barrier": 51.5
  },
  {
   "product": "C[C@](Br)(C(=O)F)[C@H](F)S",
   "reaction_energy": 0.5,
   "barrier": 53.0
  },
  {
   "product": "C/C(F)=C(/O)F.S=CBr",
   "reaction_energy": 45.4,
   "barrier": 56.4
  },
  {
   "product": "C=C(C(=O)F)C(S)Br.F",
   "reaction_energy": 12.0,
   "barrier": 62.7,
   "type": "loss of hydrogen fluoride"
  },
  {
   "product": "C/C(C(=O)F)=C(\\S)Br.F",
   "reaction_energy": 11.5,
   "barrier": 67.6,
   "type": "loss of hydrogen fluoride"
  }
 ]
}